Calculated relative energies of isomers, eV (electronic energies, gas phase; best shapes found; from a machine-learned potential, ±0.02 eV)

CC1(C)SC1(C)CN  0.00
C/C(=C\N)C(C)(C)S  0.04
CC(C)=C(C)C(N)S  0.21